Isomers by computed energy, kJ/mol (gas phase, electronic energies; best shapes found; ±2 kJ/mol)

isomer,energy
S=C1C=NCC(Cl)C1,0
Cl[C@@H]1C=N[C@H]2S[C@H]2C1,8
SC1=CN=CC(Cl)C1,12
SC1=CC(Cl)CN=C1,12
C=C(S)/C=N\C=C/Cl,113
CC(Cl)/C=N\C=C=S,118
SC1=C=NCC(Cl)C1,184

---

isomer,energy
CC1C2=C(CCS2)OP1C,0
C[C@@H]1P(C)[C@]12SCCC2=O,45
CP/C(C)=C1/SCCC1=O,50
C/P=C(/C)C1=C(O)CCS1,94

---

isomer,energy
C=C1CCNC1=O,0
C=C1CCN=C1O,44
C=CC(=C)C(N)=O,50
C=NC(=O)C(=C)C,100
C=C(C=O)CC=N,115
CC1=C([O-])[NH+]=CC1,136

---

isomer,energy
O/C=N/CCF,0
OCC/N=C\F,25
OCC/N=C/F,33
OC(F)N1CC1,62